Easiest reactions found, calculated (electronic energies, gas phase; reactants and products apart)

reactant: C1=CCC=C1.O=C=NCC(F)F
product: O=C(/N=C\C(F)F)C1CC=CC1
barrier: 154 ± 4 kJ/mol
reaction energy: -15 ± 4 kJ/mol

reactant: C1=CCC=C1.O=C=NCC(F)F
product: O=C=N[C@H](C(F)F)[C@H]1C=CCC1
barrier: 220 ± 4 kJ/mol
reaction energy: -87 ± 4 kJ/mol

reactant: C1=CCC=C1.O=C=NCC(F)F
product: O=C=NCC(F)(F)C1C=CCC1
barrier: 238 ± 4 kJ/mol
reaction energy: -101 ± 4 kJ/mol

reactant: C1=CCC=C1.O=C=NCC(F)F
product: O=C=NC(C(F)F)C1CC=CC1
barrier: 350 ± 4 kJ/mol
reaction energy: -90 ± 4 kJ/mol

reactant: CC(=O)N1ON=C1O.NC1=CNO1
product: CC(=O)N1ON[C@]1(O)[C@@]1(N)C=NO1
barrier: 93 ± 4 kJ/mol
reaction energy: -111 ± 4 kJ/mol

reactant: O=C=NCc1ccc(C(F)(F)F)cc1.[SiH4]
product: FC(F)(F)c1ccc(C/N=C/O[SiH3])cc1
barrier: 156 ± 4 kJ/mol
reaction energy: -131 ± 4 kJ/mol

reactant: O=C=NCc1ccc(C(F)(F)F)cc1.[SiH4]
product: O=C=NCC1=CCC(C(F)(F)F)=CC1[SiH3]
barrier: 197 ± 4 kJ/mol
reaction energy: 2 ± 4 kJ/mol

reactant: C=NC1=CCOC1C
product: C[C@H]1OC[C@H]2CN=C21
barrier: 187 ± 2 kJ/mol
reaction energy: 72 ± 2 kJ/mol

reactant: C=NC1=CCOC1C
product: C=COCC=C=NC
barrier: 251 ± 2 kJ/mol
reaction energy: 104 ± 2 kJ/mol

reactant: C=NC1=CCOC1C
product: C=CC(=[N+]=C)C(C)[O-]
barrier: 263 ± 9 kJ/mol
reaction energy: 257 ± 9 kJ/mol

reactant: C=NC1=CCOC1C
product: C=C[C@]1(N=C)O[C@H]1C
barrier: 279 ± 2 kJ/mol
reaction energy: 67 ± 2 kJ/mol

reactant: C=NC1=CCOC1C
product: C=C/C(=C\CO)N=C
barrier: 287 ± 2 kJ/mol
reaction energy: 44 ± 2 kJ/mol

reactant: C=NC1=CCOC1C
product: C.C=Nc1ccoc1
barrier: 308 ± 2 kJ/mol
reaction energy: 19 ± 2 kJ/mol

reactant: C=NC1=CCOC1C
product: C=N[C@]12CCO[C@H]1C2
barrier: 336 ± 9 kJ/mol
reaction energy: 53 ± 2 kJ/mol